Calculated reaction energies (gas phase, electronic energies; products apart; closed-shell steps only; machine-learned potential)

{"reactant": "CS/C(C)=C(\\C)C(N)O", "reactions_kcal_mol": [{"product": "CS/C(C)=C(\\C)C=O.N", "reaction_energy": 3.6, "error": 0.6, "type": "loss of ammonia"}, {"product": "C=C(SC)/C(C)=C/N.O", "reaction_energy": 9.1, "error": 0.6, "type": "loss of water"}, {"product": "CS/C(C)=C(\\C)C=N.O", "reaction_energy": 8.2, "error": 0.6, "type": "loss of water"}, {"product": "C=C(SC)/C(C)=C/O.N", "reaction_energy": 14.2, "error": 0.6, "type": "loss of ammonia"}, {"product": "C.C=C(C(C)=S)C(N)O", "reaction_energy": 11.6, "error": 0.6, "type": "loss of methane"}, {"product": "CS[C@@H](C)[C@@]1(C)O[C@@H]1N", "reaction_energy": 8.1, "error": 0.6}]}
{"reactant": "O=C=NOC1(O)CCCCO1", "reactions_kcal_mol": [{"product": "O=C1CCCCO1.O=C=NO", "reaction_energy": 9.2, "error": 0.8}, {"product": "O=C=NOC(=O)CCCCO", "reaction_energy": 3.7, "error": 0.8}, {"product": "O=CCCCC(=O)ONC=O", "reaction_energy": -9.8, "error": 0.8}, {"product": "O=C1CCCCO1.O=CN=O", "reaction_energy": 28.0, "error": 2.1}]}
{"reactant": "N=NC(=O)F", "reactions_kcal_mol": [{"product": "F.N#N.[C-]#[O+]", "reaction_energy": -55.2, "error": 0.3}, {"product": "FC1=NNO1", "reaction_energy": 46.7, "error": 0.3, "type": "ring closure (ring of 4)"}, {"product": "O=C=NNF", "reaction_energy": 37.7, "error": 0.3, "type": "[1,3] shift of a group"}, {"product": "O=C1NN1F", "reaction_energy": 60.5, "error": 0.3}]}
{"reactant": "N[C@@]12NN1[C@](Cl)(CS)O2", "reactions_kcal_mol": [{"product": "NC(=O)N/N=C(/Cl)CS", "reaction_energy": -46.9, "error": 0.6}, {"product": "NC1=NN1.O=C(Cl)CS", "reaction_energy": 6.8, "error": 0.6, "type": "retro-[2+2] cycloaddition"}, {"product": "[NH-]N1C(=[NH2+])OC1(Cl)CS", "reaction_energy": 15.7, "error": 0.6, "type": "ring opening"}]}
{"reactant": "C[C@@H](C[C@@](C)(Cl)OO)[C@@H](O)F", "reactions_kcal_mol": [{"product": "C[C@H](C=O)C[C@@](C)(Cl)OO.F", "reaction_energy": 12.2, "error": 0.8, "type": "loss of hydrogen fluoride"}, {"product": "C/C(Cl)=C/[C@H](C)[C@@H](O)F.OO", "reaction_energy": 22.0, "error": 0.8}, {"product": "C/C(=C/F)CC(C)(Cl)OO.O", "reaction_energy": 22.1, "error": 0.8, "type": "loss of water"}, {"product": "CCCC(C)(Cl)OO.O=CF", "reaction_energy": 13.0, "error": 0.8}]}
{"reactant": "C[SiH](C)CC1=NCCC1", "reactions_kcal_mol": [{"product": "C=C1CCCN1[SiH](C)C", "reaction_energy": -5.9, "error": 0.6, "type": "[1,3] shift of a group"}, {"product": "C[SiH](C)/C=C1/CCCN1", "reaction_energy": 5.3, "error": 0.6, "type": "[1,3] hydrogen shift"}, {"product": "C[Si]1(C)CC2CCCN21", "reaction_energy": -6.8, "error": 0.6}, {"product": "C=CC(C[SiH](C)C)N=C", "reaction_energy": 30.1, "error": 0.6}, {"product": "CCCN=C=C[SiH](C)C", "reaction_energy": 22.7, "error": 0.6}]}